Easiest reactions found, calculated (electronic energies, gas phase; reactants and products apart; ±0.6 kcal/mol)

O=C=NC1(O)CON1
- N=C=O.O=C1CON1: barrier 33 kcal/mol   ΔE +1 kcal/mol
- N#CO.O=C1CON1: barrier 35 kcal/mol   ΔE +26 kcal/mol
- NOCC(=O)N=C=O: barrier 37 kcal/mol   ΔE -20 kcal/mol
- O=C=NC1(O)[CH-]O[NH2+]1: barrier 82 kcal/mol   ΔE +64 kcal/mol

CC[C@@](C)(S)[C@](C)(F)OC
- C=C(OC)C(C)(S)CC.F: barrier 46 kcal/mol   ΔE +20 kcal/mol
- C=C(CC)C(C)(F)OC.S: barrier 69 kcal/mol   ΔE +21 kcal/mol
- C=C(F)C(C)(S)CC.CO: barrier 73 kcal/mol   ΔE +27 kcal/mol
- CCC(C)(S)C(C)=O.CF: barrier 78 kcal/mol   ΔE +10 kcal/mol
- CC.COC(C)(F)C(C)=S: barrier 79 kcal/mol   ΔE +21 kcal/mol

N=C1CC(=O)N1.NS[SiH2]O
- N=C1C[C@@H](O[Si@@H](O)SN)N1: barrier 31 kcal/mol   ΔE -33 kcal/mol
- N=C(CC=O)N[SiH](O)SN: barrier 37 kcal/mol   ΔE -39 kcal/mol

C=C1N[C@@H]2C[C@]12Cl
- C=C=C(Cl)CC=N: barrier 40 kcal/mol   ΔE -8 kcal/mol
- Cl[C@]12C[C@H]1N1C[C@@H]12: barrier 80 kcal/mol   ΔE +10 kcal/mol
- C#C[C@@]1(Cl)C[C@H]1N: barrier 85 kcal/mol   ΔE +4 kcal/mol